Loss of chloromethane, calculated reaction energy (gas phase, no zero-point energy; products apart; closed-shell steps only; ±0.6 kcal/mol)

reaction energy in kcal/mol
CC1(CCl)C=CCN=N1 → CCl.Cc1cccnn1: -10.0
C[SiH](O)/C(Br)=C(\O)CCl → CCl.C[SiH](O)C(Br)=C=O: 18.4
CC(C)(CP)CCl → CC(C)=CP.CCl: 23.7
CC(C)(CP)CCl → C=C(C)CP.CCl: 24.6